Easiest reactions found, calculated (electronic energies, gas phase; ±0.6 kcal/mol)

From C/N=C/N=C(\CO)OC

| product | barrier (kcal/mol) | reaction energy (kcal/mol) |
|---|---|---|
| CNC1N=C(OC)CO1 | 37 | -7 |